Computed activation energies (electronic energies, gas phase; relative to separate molecules; closed-shell steps only; machine-learned potential, ±0.7 kcal/mol)

{
  "reactant": "C=C=C(C)OC(O)=S",
  "reactions_kcal_mol": [
    {
      "product": "CC#CCSC(=O)O",
      "barrier": 27.5,
      "type": "[3,3] sigmatropic shift"
    },
    {
      "product": "C=CC(C)=O.O=C=S",
      "barrier": 28.7
    },
    {
      "product": "C=C=C(C)OC(=O)S",
      "barrier": 29.4,
      "type": "[1,3] hydrogen shift"
    },
    {
      "product": "C=C=C(C)O.O=C=S",
      "barrier": 42.3
    },
    {
      "product": "C=C=C=C.O=C(O)S",
      "barrier": 46.4
    },
    {
      "product": "Cc1oc(=S)oc1C",
      "barrier": 49.5
    }
  ]
}
{
  "reactant": "N#C[S+]1[BH2-]C1.N=NC1CNC1",
  "reactions_kcal_mol": [
    {
      "product": "N#CSC[BH2-][N+](=N)C1CNC1",
      "barrier": 0.9
    },
    {
      "product": "N=NC1CN(C(=N)[S+]2[BH2-]C2)C1",
      "barrier": 36.1,
      "type": "addition"
    }
  ]
}
{
  "reactant": "N/C=N/C[SiH3].N=C([SiH3])CO",
  "reactions_kcal_mol": [
    {
      "product": "N[C@@H](/N=C/[SiH3])[C@](N)([SiH3])CO",
      "barrier": 35.9,
      "type": "addition"
    },
    {
      "product": "N[C@@H](/N=C/[SiH3])N[C@@H]([SiH3])CO",
      "barrier": 38.9,
      "type": "addition"
    }
  ]
}
{
  "reactant": "C=NC(C)(CNC)NO[SiH3]",
  "reactions_kcal_mol": [
    {
      "product": "C=N.CNC/C(C)=N/O[SiH3]",
      "barrier": 48.9
    },
    {
      "product": "C=NC(C)(CNC)N[SiH2]O",
      "barrier": 51.1
    },
    {
      "product": "C/N=C(/C)NO[SiH3].C=NC",
      "barrier": 52.6
    },
    {
      "product": "C/N=C(\\C)NO[SiH3].C=NC",
      "barrier": 55.5
    },
    {
      "product": "C=NC(C)(CNC)N=O.[SiH4]",
      "barrier": 76.7
    }
  ]
}